Lowest calculated barriers found (gas phase, no zero-point energy; relative to the pair in contact; products in contact; machine-learned potential, ±0.7 kcal/mol)

{"reactant": "N=C=NCN.O=P([O-])(O)O", "reactions_kcal_mol": [{"product": "O=P(O)(O)O.[N-]=C=NCN", "barrier": 1, "reaction_energy": -5, "type": "hydrogen transfer between molecules"}]}